Computed reactions and barriers (gas phase, no zero-point energy; products apart, ions in contact; closed-shell steps only; from a machine-learned potential)

COC(C)(CC#[C:2]C)[O-:1] → COC1(C)C[C-]=[C:2](C)[O:1]1 (ring closure (ring of 5)): formed O1–C2; activation energy 17.9 ± 0.4 kcal/mol; energy change +6.9 ± 0.4 kcal/mol

CC#C[CH2:1][C:2](C)([O-])OC → CO[C:2](C)=O.C[C-]=C=[CH2:1] (dissociation): broken C1–C2; activation energy 19.8 ± 0.4 kcal/mol; energy change +13.5 ± 0.4 kcal/mol

COC(C)(CC#C[CH3:2])[O-:1] → COC(C)(CC#C[CH2-:2])[OH:1] ([1,6] hydrogen shift): broken C2–H3; formed O1–H3; activation energy 32.0 ± 0.4 kcal/mol; energy change +13.0 ± 0.4 kcal/mol

CC#C[CH2:1]C(C)(OC)[O-:2] → C[C-]=C=[CH:1]C(C)(OC)[OH:2] ([1,3] hydrogen shift): broken C1–H3; formed O2–H3; activation energy 37.0 ± 0.4 kcal/mol; energy change +17.0 ± 0.4 kcal/mol

CC#CCC(OC)([CH3:1])[O-:2] → CC#CCC(OC)([CH2-:1])[OH:2] ([1,3] hydrogen shift): broken C1–H3; formed O2–H3; activation energy 47.8 ± 0.4 kcal/mol; energy change +34.6 ± 0.4 kcal/mol

N[SiH2:1][C:2]1=[C:3]2[S:4][CH:5]12 → N[SiH2:1][C:3]#[C:2][CH:5]=[S:4] (rearrangement): broken Si1–C2, C3–S4, C3–C5; formed Si1–C3; activation energy 9.2 ± 0.4 kcal/mol; energy change -45.7 ± 0.4 kcal/mol

C[C@]12C[C@H]1C[CH2:1][C@H:2]2[NH2:3] → C[C@]12C[C@H]1C[CH:1]=[CH:2]2.[NH3:3] (loss of ammonia): broken C1–H4, C2–N3; formed N3–H4; activation energy 72.5 ± 0.6 kcal/mol; energy change +15.8 ± 0.6 kcal/mol

C[C@:1]12C[C@H]1CC[C@H:2]2[NH2:3] → C[C@@H:1]1C[C@H]1CC[CH:2]=[NH:3] (rearrangement): broken C1–C2, N3–H4; formed C1–H4; activation energy 96.5 ± 0.6 kcal/mol; energy change +15.2 ± 0.6 kcal/mol

C[C@@]12C[C@@H]1C[CH2:1][C@@H:2]2[NH2:3] → C[C@@]1([CH:2]=[NH:3])C[C@@H]1C[CH3:1] (rearrangement): broken C1–C2, N3–H4; formed C1–H4; activation energy 99.9 ± 0.6 kcal/mol; energy change +10.9 ± 0.6 kcal/mol

C(=[CH2:1])=[CH:2][O:3]C#[C:4]C#CC1=NC1 → C(=[O:3])=[C:4](C#CC1=NC1)[CH2:1]C#[CH:2] ([3,3] sigmatropic shift): broken C2–O3; formed C1–C4; activation energy 18.3 ± 0.8 kcal/mol; energy change -38.9 ± 0.8 kcal/mol

C(=[CH2:1])=[CH:2]O[C:3]#[C:4]C#CC1=NC1 → C(#C/[CH:4]=[C:3]1\O[CH:2]1C#[CH:1])C1=NC1 (rearrangement): broken C1–H5; formed C2–C3, C4–H5; activation energy 58.9 ± 0.8 kcal/mol; energy change -9.5 ± 0.8 kcal/mol